Calculated barriers (gas phase, no zero-point energy; relative to separate molecules; closed-shell steps only; from a machine-learned potential)

reaction, barrier (eV)
BCNC(Cl)=C=C=O >> BCN=C=C=C=O.Cl  1.58 ± 0.03
BCNC(Cl)=C=C=O >> BC/N=C(\Cl)C=C=O  1.89 ± 0.02
BCNC(Cl)=C=C=O >> B/C=[NH+]/C(Cl)C#C[O-]  3.50 ± 0.09
CC(C)n1cccc1 >> CC(C)C1C=CC=N1  2.55 ± 0.02
CC(C)n1cccc1 >> C=CC.c1cc[nH]c1  3.75 ± 0.03
CC(C)n1cccc1 >> CCCn1cccc1  4.82 ± 0.02
C[BH2-]C(C=[N+](C)C)c1ccc(C#N)cc1 >> CBC(CN(C)C)c1ccc(C#N)cc1  0.23 ± 0.05
CC1(F)CSC2=C1C2 >> C[C@]1(F)C[C@]12CC2=S  2.05 ± 0.09
CC1(F)CSC2=C1C2 >> CC1=CSC2=C1C2.F  2.11 ± 0.02
CC1(F)CSC2=C1C2 >> CC1=C2CC2(F)SC1  2.42 ± 0.02
CC1(F)CSC2=C1C2 >> CC1=C2C=C2SC1.F  2.47 ± 0.02
CC1(F)CSC2=C1C2 >> C=C1CSC2=C1C2.F  2.64 ± 0.02
CC1(F)CSC2=C1C2 >> C/C(CF)=C1\CC1=S  2.67 ± 0.02
CC1(F)CSC2=C1C2 >> CC/C(F)=C1/CC1=S  2.85 ± 0.03
CC1(F)CSC2=C1C2 >> CC12C[S+]1[C-]1CC12F  3.11 ± 0.02
C#C[C@]1(Br)C(=C)CC[C@@H]1Cl >> Br.C#CC1=C(Cl)CCC1=C  1.87 ± 0.09
C#C[C@]1(Br)C(=C)CC[C@@H]1Cl >> C#CC1(Br)C=CCC1=C.Cl  2.46 ± 0.03
C#C[C@]1(Br)C(=C)CC[C@@H]1Cl >> C#CCCC(Cl)C(Br)=C=C  2.90 ± 0.03
C#C[C@]1(Br)C(=C)CC[C@@H]1Cl >> ClC1CCC2=CCC(Br)=C21  3.30 ± 0.03
C#C[C@]1(Br)C(=C)CC[C@@H]1Cl >> C#C/C(Br)=C(\C)C/C=C/Cl  3.40 ± 0.09
C=C(C)BO.C=C1PC1O >> CC(C)(BO)CC1=PC1O  0.76 ± 0.03
C=C(C)BO.C=C1PC1O >> C[C@H](BO)CCC1=P[C@H]1O  0.91 ± 0.03
N#Cc1ccc(-n2cccc2)cc1 >> N#Cc1ccc(C2C=CC=N2)cc1  2.39 ± 0.04
N#Cc1ccc(-n2cccc2)cc1 >> C=C=C/C=N/c1ccc(C#N)cc1  4.70 ± 0.04
C[C@H]1[C@H](Cl)[C@@H]1CF >> CC(Cl)/C=C\CF  2.33 ± 0.09
C[C@H]1[C@H](Cl)[C@@H]1CF >> CCC(Cl)/C=C/F  3.01 ± 0.03
C[C@H]1[C@H](Cl)[C@@H]1CF >> C=C[C@@H](Cl)[C@H](C)F  3.01 ± 0.02
C[C@H]1[C@H](Cl)[C@@H]1CF >> C=C1[C@@H](C)[C@@H]1Cl.F  3.08 ± 0.02
C[C@H]1[C@H](Cl)[C@@H]1CF >> CC1=CC1CF.Cl  3.37 ± 0.02
C[C@H]1[C@H](Cl)[C@@H]1CF >> C[C@@H]1C[C@@H](F)[C@H]1Cl  3.38 ± 0.02
[BH3-]OC1=[O+]C(=O)C=C1N(C)C >> BOC1OC(=O)C=C1N(C)C  0.53 ± 0.03
[BH3-]OC1=[O+]C(=O)C=C1N(C)C >> [BH3-]OC1=C([N+](=C)C)CC(=O)O1  3.58 ± 0.03
NC1=C(O)C1N.PC1C=CN1 >> N[C@H]1[C@@H](N)[C@]1(O)[C@H]1C=N[C@@H]1P  0.92 ± 0.03
NC1=C(O)C1N.PC1C=CN1 >> N[C@H]1[C@@H](O)[C@]1(N)[C@H]1C=N[C@@H]1P  0.92 ± 0.03
NC1=C(O)C1N.PC1C=CN1 >> N=C1[C@H](N)[C@@]1(O)[C@H]1C[C@@H](P)N1  1.24 ± 0.03
NC1=C(O)C1N.PC1C=CN1 >> NC1=C(O[C@H]2CN[C@H]2P)[C@@H]1N  2.30 ± 0.03
CC(C)C(O)(O)CS >> CC(C)C(=O)CS.O  2.05 ± 0.02
CC(C)C(O)(O)CS >> CC(C)/C(O)=C\S.O  3.00 ± 0.02
CC(C)C(O)(O)CS >> CC(C)/C(O)=C/S.O  3.02 ± 0.03
CC(C)C(O)(O)CS >> CC(C)CC(=O)O.S  3.40 ± 0.02
CC(C)C(O)(O)CS >> CCC.O=C(O)CS  3.66 ± 0.02
C=C(CC)C(C)C(N)N >> C/C=C(\C)CC.N=CN  1.94 ± 0.03
C=C(CC)C(C)C(N)N >> C=C(CC)C(C)C=N.N  2.55 ± 0.03
C=C(CC)C(C)C(N)N >> C/C=C(/CC)CC(N)N  2.94 ± 0.03
C=C(CC)C(C)C(N)N >> CC[C@]1(C)N[C@H](N)[C@H]1C  3.28 ± 0.03